Computed reactions, easiest found (gas phase, no zero-point energy; reactants and products apart; closed-shell steps only)

Reactions of C=C[C@](C)(O)[C@H](C)N

| product | reaction energy (kJ/mol) | barrier (kJ/mol) | kind |
|---|---|---|---|
| C=CC(=C)C(C)N.O | 65 ± 2 | 303 ± 2 | loss of water |
| C=CC(C)(O)C=C.N | 90 ± 2 | 310 ± 2 | loss of ammonia |
| C=C=C(C)C(C)N.O | 115 ± 2 | 325 ± 2 | loss of water |
| C.C=CC(=O)C(C)N | 42 ± 2 | 368 ± 2 | loss of methane |
| C=C.CC(=O)C(C)N | 62 ± 2 | 373 ± 2 | loss of ethylene |
| C.C=CC(C)(O)C=N | 72 ± 2 | 380 ± 9 | loss of methane |
| C=CC(C)=O.CCN | 59 ± 2 | 401 ± 2 |  |


Reactions of C=C1[C@H]2C[C@@]12S.OC(OCl)OBr

| product | reaction energy (kJ/mol) | barrier (kJ/mol) | kind |
|---|---|---|---|
| OC(O)OBr.S=C1CC=C1CCl | -319 ± 4 | 107 ± 9 |  |


Reactions of C=C(C)CC1=NC1Cl

| product | reaction energy (kJ/mol) | barrier (kJ/mol) | kind |
|---|---|---|---|
| C=C(C)CC(Cl)C#N | -135 ± 2 | 155 ± 2 |  |
| C=C(C)/C=C1C=N/1.Cl | 119 ± 2 | 208 ± 2 | loss of hydrogen chloride |
| C=C(C)/C=C1C=N\1.Cl | 119 ± 2 | 213 ± 2 | loss of hydrogen chloride |
| C#CC.C=C1NC1Cl | 191 ± 2 | 302 ± 2 |  |


Reactions of CPOCC=C=O

| product | reaction energy (kJ/mol) | barrier (kJ/mol) | kind |
|---|---|---|---|
| C=CC=O.CP=O | 19 ± 2 | 144 ± 2 |  |
| CP1OCC1C=O | -29 ± 2 | 167 ± 9 |  |
| C=CC(=O)OPC | -95 ± 2 | 190 ± 2 | [1,3] shift of a group |
| O=C1CCOPC1 | -89 ± 2 | 308 ± 2 |  |


Reactions of CN(C)C.O/C=C\B(O)O

| product | reaction energy (kJ/mol) | barrier (kJ/mol) | kind |
|---|---|---|---|
| CNC.COB(O)/C=C\O | 41 ± 3 | 299 ± 3 |  |


Reactions of C=CC(=C)OCl.CC1N=C(N)N1

| product | reaction energy (kJ/mol) | barrier (kJ/mol) | kind |
|---|---|---|---|
| C=C(CCN1C(=N)NC1C)OCl | -90 ± 4 | 163 ± 4 | addition |
| C=C[C@](C)(NC1=N[C@@H](C)N1)OCl | -84 ± 4 | 223 ± 4 | addition |